Computed reactions and their energies (gas phase, no zero-point energy; products apart; closed-shell steps only; machine-learned potential)

CCP(/N=C/N)N1C=C1
* CC/P=N\[C@@H](N)[C@H]1C=N1, energy change -11.9 ± 0.7 kcal/mol  ([3,3] sigmatropic shift)
* C/C=P\N=C\N.C1=NC1, energy change -4.7 ± 0.6 kcal/mol

* * *

C/C=C(\SC)SCC
* C=C.CCC(=S)SC, energy change 15.8 ± 0.6 kcal/mol  (loss of ethylene)

* * *

C=C(C)C1CCN=N1
* C=C(C)C1CC1.N#N, energy change -28.1 ± 0.6 kcal/mol  (loss of nitrogen)
* CC1(C)C2CC=NN21, energy change 8.3 ± 0.6 kcal/mol
* C=C(C)[C-]1CCN=[NH+]1, energy change 13.8 ± 0.6 kcal/mol  ([1,2] hydrogen shift)
* C#CC.C1=NNCC1, energy change 35.7 ± 0.6 kcal/mol

* * *

CO[C@@H](O)[C@@H](O)OC
* CO.COC(O)C=O, energy change 17.8 ± 0.3 kcal/mol  (loss of methanol)
* CO.COC=O.[CH]O, energy change 80.0 ± 0.3 kcal/mol

* * *

C/C=C1\OC=C1CO
* CC=C=C(C=O)CO, energy change -16.9 ± 0.3 kcal/mol  (ring opening)
* C/C=C1/C=CO1.C=O, energy change 20.5 ± 0.3 kcal/mol  (loss of formaldehyde)

* * *

COCC1OP1
* COC/C=[PH+]/[O-], energy change -8.5 ± 0.4 kcal/mol  (ring opening)
* COC/C=[O+]\[PH-], energy change 30.0 ± 0.4 kcal/mol  (ring opening)
* COC/C=[PH+]\[O-], energy change -9.1 ± 0.4 kcal/mol  (ring opening)
* C=COPOC, energy change -28.3 ± 0.4 kcal/mol
* CO/C=C\PO, energy change -16.4 ± 0.4 kcal/mol
* COCC(=O)P, energy change -5.7 ± 0.4 kcal/mol
* C=C1OP1.CO, energy change 21.2 ± 0.4 kcal/mol  (loss of methanol)
* C1=PO1.COC, energy change 47.0 ± 0.4 kcal/mol

* * *

C=C(N)C#C/C(N)=C\C
* C/C=C(/[NH-])C#CC(C)=[NH2+], energy change 44.8 ± 2.1 kcal/mol  ([1,6] hydrogen shift)
* C/C=C(/N)C#CC(C)=N, energy change -3.7 ± 0.6 kcal/mol  ([1,3] hydrogen shift)
* CC1CC(N)=C=C=C1N, energy change 32.0 ± 0.7 kcal/mol  (ring closure (ring of 6))
* CCC(N)=C=C1C=C1N, energy change 37.1 ± 0.6 kcal/mol
* C#CC(=C)N.CC=C=N, energy change 35.0 ± 0.6 kcal/mol
* C=C(N)C1=C=C(N)CC1, energy change 6.5 ± 0.7 kcal/mol

* * *

[S+]#CC1C[Si-]1CC#CCl
* S=C=CC[Si]12CC1=C2Cl, energy change -9.5 ± 0.6 kcal/mol